Isomers by computed energy, kJ/mol (electronic energies, gas phase; best shapes found; machine-learned potential)

N=CC1CCCO1 < N[C@@H]1[C@@H]2CO[C@H]1C2 < N[C@H]1C=C[C@H]1CO < C[C@H]1CO[C][C@@H]1N < C[C@H]1C=[O+][CH-][C@@H]1N < [NH3+][CH-]C1CC=CO1
0, 64 ± 2, 85 ± 2, 177 ± 2, 207 ± 2, 246 ± 2

C=NC(C)C(=C)NCS < C[C@@H]1N2CC[C@@]12NCS < C=NC(C)/C(C)=[NH+]/C[S-]
0, 65 ± 3, 68 ± 3

C=C/C=C\OCC=C < C#C/C=C\C(C)CO < C=C=C=CC(C)CO < C=C=C[C@@H]1OC[C@@H]1C
0, 20 ± 1, 54 ± 1, 60 ± 1

CC(C)(F)C(=O)CNC=O < CO/C=N\CC(=O)C(C)F < COC1NC/C(=C(\C)F)O1 < CO/C=N/C/C(O)=C(\C)F < CO/C=N\C/C(O)=C(\C)F < C=C(F)C(=C)OC(N)OC
0, 139 ± 3, 156 ± 3, 158 ± 3, 179 ± 3, 193 ± 3